Substitution at oxygen, calculated (gas phase, electronic energies; relative to the pair in contact; products in contact; closed-shell steps only; from a machine-learned potential)

(barrier, reaction energy; kcal/mol)
CC#[O+].O=C(O)c1ccco1>>CC(=O)O.[O+]#Cc1ccco1  11.3 ± 0.4  +6.6 ± 0.5
O=CF.O=[N+]=O>>N#[O+].[O-]/[O+]=C\F  52.0 ± 0.6  +44.4 ± 0.4
C[S-].O=[N+]([O-])c1ccco1>>CS[O-].O=Nc1ccco1  10.6 ± 0.7  -16.2 ± 0.7
O=[N+]([O-])c1ccc(-c2ccco2)cc1.[Br-]>>O=Nc1ccc(-c2ccco2)cc1.[O-]Br  69.3 ± 1.1  +66.1 ± 1.1
O=[N+]([O-])c1ccco1.O=[N+]=O>>N#[O+].O=[O+]N([O-])c1ccco1  36.2 ± 0.8  +27.9 ± 0.8
O=CC(F)(F)F.O=[N+]=O>>N#[O+].[O-]/[O+]=C\C(F)(F)F  55.8 ± 0.7  +45.6 ± 0.6